Loss of acetaldehyde, calculated barrier and reaction energy (electronic energies, gas phase; products apart; closed-shell steps only; ±3 kJ/mol)

barrier, reaction energy in kJ/mol
C=CO[C@@H](O)S[C@H](N)NN | CC=O.NNC(N)SC=O | 126 | -24
CCC(Br)C(C)=O | C/C=C\Br.CC=O | 344 | 125
C=COC(C)(C)CCSC | CC=O.CSCC=C(C)C | 192 | 27
[BH3-]C/C(C)=[NH+]/C(C)=O | BCC(C)=N.CC=O | 180 | 65
C=C[C@@H](O)C[C@@H](C=C)C(C)=O | C=C=CCC(O)C=C.CC=O | 386 | 176
CC(=O)OC1=C(P)CC1 | CC=O.O=C1CCC1=P | 215 | 90